Isomers, calculated energies in kJ/mol (gas phase, no zero-point energy; best shapes found; machine-learned potential)

isomer,energy
C=C/C(O)=N\C,0
C/N=C(\C)C=O,1 ± 2
C=C/C(O)=N/C,3 ± 2
C=N/C(O)=C/C,29 ± 2
CC1C(=O)N1C,74 ± 2
C/N=C1\OC1C,97 ± 2

isomer,energy
CC/C=C(\O)C(=O)O,0
CCC(=C=O)C(O)O,105 ± 1
CCC([C]O)=C(O)O,211 ± 1
CCC1=C(O)C1(O)O,251 ± 1

isomer,energy
CC1=C(S)NP(O)C=C1O,0
CC1=C(O)CP(O)N=C1S,22 ± 3
CC(=O)/C(C)=C(S)\N=P/O,54 ± 3
CC(=O)/C(C)=C(S)\N=P\O,64 ± 3
C=C(O)C(C)C(=S)/N=P\O,72 ± 3
C=C(O)/C(C)=C(S)\N=P\O,93 ± 3

isomer,energy
CC1=CN=C[C@H](N)[C@@H]1C,0
C=C1C=NC[C@H](N)[C@@H]1C,2 ± 3
C=C[C@@H](C)[C@@H]1CN=CN1,12 ± 3
C=C1[C@H]2NC[C@H](N2)[C@@H]1C,20 ± 3
C/C=C(C)/C=N\CC=N,84 ± 3
C=C(/C=N\CC=N)CC,92 ± 3